Calculated start, saddle point and product (gas phase, no zero-point energy; ±2 kJ/mol)

SC1OCNS1 → OCNSC=S

Start (Å)
S 1.595 -0.742 1.717
C 0.935 -0.619 0.037
O 0.754 0.679 -0.460
C -0.628 1.042 -0.384
N -1.406 -0.069 -0.871
S -0.730 -1.413 -0.063
H 0.425 -0.562 2.341
H 1.666 -1.112 -0.599
H -0.753 1.922 -1.006
H -0.910 1.243 0.651
H -1.263 -0.169 -1.869

Saddle point (Å), 172 kJ/mol above the start
S -0.546 -1.011 -2.362
C -0.430 -1.054 -0.601
O -0.797 0.412 -0.307
C 0.263 1.077 0.500
N 0.928 0.073 1.251
S 1.228 -1.193 0.140
H -0.743 0.490 -1.455
H -1.159 -1.648 -0.060
H 0.946 1.541 -0.204
H -0.245 1.800 1.130
H 0.376 -0.239 2.041

Product (Å), 13 kJ/mol from the start
S -0.247 -2.569 -2.431
C -0.271 -1.605 -1.129
O -1.008 1.115 0.086
C 0.289 1.159 0.669
N 0.745 -0.160 0.968
S 1.187 -1.163 -0.307
H -1.180 1.944 -0.364
H -1.177 -1.184 -0.699
H 1.001 1.616 -0.017
H 0.260 1.723 1.604
H 0.219 -0.626 1.692

Bond lengths, start to saddle to product (Å; atoms in order): S1–H7 1.34, 1.76, 5.05; C2–O3 1.40, 1.54, 3.07; O3–H7 3.08, 1.15, 0.96


CC(C)OB(N)N → CC(C)O[B-](=N)[NH3+] ([1,3] hydrogen shift)

Start (Å)
C 0.891 -1.491 -1.509
C 0.319 -0.261 -0.835
C 1.252 0.931 -0.954
O 0.111 -0.583 0.531
B -0.808 0.085 1.310
N -0.879 -0.314 2.667
N -1.649 1.112 0.800
H 1.062 -1.301 -2.568
H 0.209 -2.332 -1.408
H 1.839 -1.758 -1.043
H -0.642 -0.025 -1.304
H 1.414 1.190 -2.001
H 2.214 0.687 -0.505
H 0.845 1.799 -0.438
H -0.276 -1.027 3.028
H -1.489 0.099 3.345
H -2.340 1.569 1.363
H -1.646 1.415 -0.154

Saddle point (Å), 244 kJ/mol above the start
C 0.650 -1.683 -1.518
C 0.270 -0.346 -0.921
C 1.349 0.700 -1.119
O 0.048 -0.552 0.478
B -0.748 0.342 1.132
N -1.017 0.182 2.664
N -1.501 1.465 0.907
H 0.820 -1.586 -2.590
H -0.138 -2.414 -1.353
H 1.564 -2.050 -1.052
H -0.664 0.004 -1.368
H 1.517 0.878 -2.181
H 2.282 0.358 -0.671
H 1.061 1.639 -0.649
H -0.234 0.324 3.288
H -1.541 -0.630 2.959
H -1.641 1.181 2.261
H -1.652 1.981 0.058

Product (Å), 187 kJ/mol from the start
C 0.647 -1.685 -1.408
C 0.252 -0.309 -0.919
C 1.355 0.712 -1.126
O -0.051 -0.418 0.470
B -0.884 0.547 1.021
N -1.012 0.171 2.583
N -1.602 1.638 0.729
H 0.888 -1.661 -2.470
H -0.163 -2.394 -1.250
H 1.523 -2.034 -0.861
H -0.650 0.021 -1.443
H 1.576 0.830 -2.187
H 2.261 0.384 -0.618
H 1.056 1.678 -0.722
H -0.120 0.181 3.064
H -1.434 -0.739 2.729
H -1.617 0.897 2.954
H -1.599 1.976 -0.223

Bond lengths, start to saddle to product (Å; atoms in order): N7–H17 1.00, 1.39, 2.35; N6–H17 2.72, 1.25, 1.02


C=C/N=C(\CN)OCC → C/C=N\C(=C/N)OCC ([1,5] hydrogen shift)

Start (Å)
C -1.018 0.757 2.802
C -1.622 0.247 1.725
N -1.143 0.344 0.414
C -0.176 -0.387 0.032
C 0.521 -1.464 0.822
N 1.678 -0.908 1.523
O 0.335 -0.270 -1.200
C -0.210 0.777 -2.012
C 0.583 0.802 -3.294
H -0.073 1.279 2.719
H -1.494 0.708 3.768
H -2.606 -0.200 1.814
H -0.212 -1.930 1.485
H 0.876 -2.210 0.114
H 1.366 -0.417 2.350
H 2.283 -1.655 1.832
H -0.137 1.717 -1.466
H -1.267 0.577 -2.184
H 0.199 1.583 -3.948
H 1.633 1.006 -3.090
H 0.509 -0.151 -3.814

Saddle point (Å), 181 kJ/mol above the start
C -0.838 -0.377 2.628
C -1.264 0.598 1.701
N -0.667 0.870 0.532
C 0.272 0.049 0.091
C 0.983 -0.913 0.864
N 1.940 -0.441 1.811
O 0.471 -0.044 -1.242
C -0.470 0.620 -2.096
C -0.005 0.388 -3.511
H 0.119 -0.258 3.131
H -1.610 -0.737 3.301
H -2.249 1.038 1.802
H -0.188 -1.173 1.718
H 1.351 -1.764 0.300
H 1.758 0.502 2.120
H 2.051 -1.049 2.611
H -0.496 1.679 -1.847
H -1.464 0.211 -1.917
H -0.679 0.885 -4.207
H 0.996 0.793 -3.652
H 0.016 -0.674 -3.745

Product (Å), 34 kJ/mol from the start
C -1.109 0.129 2.195
C -0.586 1.325 1.461
N 0.241 1.353 0.488
C 0.824 0.166 0.004
C 1.631 -0.650 0.695
N 2.068 -0.448 2.011
O 0.740 0.006 -1.353
C -0.597 -0.032 -1.847
C -0.522 -0.224 -3.340
H -0.663 0.067 3.190
H -2.184 0.231 2.337
H -0.968 2.292 1.780
H -0.884 -0.790 1.661
H 2.115 -1.451 0.155
H 1.581 0.287 2.496
H 2.083 -1.289 2.568
H -1.106 0.900 -1.596
H -1.132 -0.858 -1.368
H -1.523 -0.243 -3.769
H 0.038 0.591 -3.795
H -0.023 -1.161 -3.579

Changing bonds at start, saddle and product (Å; atoms numbered as listed): C5–H13 1.09, 1.47, 2.70; C1–H13 3.10, 1.37, 1.09